Calculated reactions, lowest barriers found (electronic energies, gas phase; relative to separate molecules; products apart, ions in contact)

# COC1=C2CC21.NCO/C=C/S

| product | barrier (kcal/mol) | reaction energy (kcal/mol) |
|---|---|---|
| COC1=CCC1/C(S)=C\OCN | 17.3 ± 0.9 | -76.5 ± 0.8 |
| CO[C@@]1([C@@H](CS)OCN)C2=C[C@@H]21 | 23.8 ± 0.9 | -17.9 ± 0.8 |

---

# C=CNCC(C)(Br)SC

| product | barrier (kcal/mol) | reaction energy (kcal/mol) |
|---|---|---|
| Br.C=CNCC(=C)SC | 32.5 ± 0.6 | 19.9 ± 0.7 |
| C=CNCC(C)(C)SBr | 60.1 ± 0.7 | -5.3 ± 0.6 |
| C/C=N/CC(C)(Br)SC | 63.6 ± 0.6 | -6.0 ± 0.6 |
| C=C(C/[NH+]=C/C)SC.[Br-] | 72.1 ± 0.7 | 4.8 ± 0.8 |
| C=CNC(C)(Br)CSC | 86.2 ± 0.6 | -3.1 ± 0.6 |

---

# C=CC(=S)C=S.CCCSCF

| product | barrier (kcal/mol) | reaction energy (kcal/mol) |
|---|---|---|
| C/C=C(/C=S)SC(CC)SCF | 35.0 ± 2.2 | -27.3 ± 0.8 |
| FCSCCCC/C=C(\S)C=S | 39.8 ± 0.8 | -27.5 ± 0.8 |
| CC(C/C=C(\S)C=S)CSCF | 40.5 ± 0.9 | -26.5 ± 0.8 |
| C/C=C(/C=S)SCCCSCF | 46.9 ± 0.8 | -25.8 ± 0.8 |
| C/C=C(/C=S)SC(C)CSCF | 49.2 ± 2.2 | -25.6 ± 0.8 |